Computed reactant, transition state and product (gas phase, electronic energies; from a machine-learned potential, ±0.04 eV)

C=C=C=C1SCN(N)C=C1Cl → C=C=C=C=C(Cl)/C=N/N.C=S (retro-[4+2] cycloaddition)

Start (Å)
C -2.6 1.9 3.3
C -1.9 1.3 2.4
C -1.2 0.8 1.5
C -0.4 0.2 0.5
S -0.4 -1.6 0.4
C -0.2 -1.6 -1.4
N 1.1 -1.0 -1.8
N 2.2 -1.8 -1.7
C 1.2 0.3 -1.3
C 0.5 0.9 -0.3
Cl 0.7 2.6 -0.0
H -2.6 2.9 3.5
H -3.2 1.3 4.0
H -0.1 -2.7 -1.7
H -1.0 -1.1 -1.8
H 2.8 -1.6 -2.5
H 2.7 -1.6 -0.9
H 2.0 0.9 -1.8

Saddle point (Å), 2.46 eV above the start
C -2.8 2.8 2.0
C -2.1 1.8 1.6
C -1.4 0.9 1.1
C -0.7 -0.1 0.7
S 1.3 -0.2 1.5
C 2.2 0.1 0.2
N 0.9 -0.7 -1.6
N 1.6 -1.2 -2.7
C 0.1 -1.6 -1.1
C -0.7 -1.3 -0.0
Cl -1.6 -2.6 0.7
H -2.5 3.5 2.8
H -3.8 3.0 1.6
H 2.2 1.0 -0.3
H 3.0 -0.7 -0.1
H 2.0 -2.1 -2.6
H 2.3 -0.5 -2.9
H 0.1 -2.7 -1.5

Product (Å), 1.95 eV from the start
C -2.1 3.2 1.6
C -1.9 1.9 1.1
C -1.6 0.8 0.7
C -1.3 -0.4 0.3
S 1.8 -0.1 2.3
C 2.0 0.5 0.8
N 0.7 -1.0 -1.6
N 1.5 -1.4 -2.7
C -0.0 -1.9 -1.1
C -1.0 -1.6 -0.1
Cl -1.8 -3.0 0.6
H -1.6 3.6 2.3
H -2.9 3.7 1.1
H 1.2 1.1 0.4
H 2.9 0.3 0.3
H 1.8 -2.4 -2.7
H 2.4 -0.8 -2.7
H 0.0 -3.0 -1.5

Changing bonds at start, saddle and product (Å; atoms numbered as listed): C4–S5 1.76, 2.24, 3.69; C6–N7 1.44, 2.44, 3.16